Lowest calculated barriers found (gas phase, no zero-point energy; reactants and products apart; closed-shell steps only)

From CCC[C@]1(C=O)C[C@H]1CP

| product | barrier (kcal/mol) | reaction energy (kcal/mol) | kind |
|---|---|---|---|
| CCC/C(=C/O)C/C=C/P | 36.0 ± 0.7 | 4.5 ± 0.7 |  |
| CCCC(/C=C\CP)=C/O | 60.7 ± 2.1 | 1.2 ± 0.7 |  |
| CCC[C@@]12COPC[C@@H]1C2 | 66.4 ± 0.7 | -14.8 ± 0.7 |  |
| CCC[C@]12C[C@H]1CP[C@H]2O | 68.0 ± 0.7 | -6.9 ± 0.7 |  |
| C=O.CCCC1=CC1CP | 96.9 ± 0.7 | 57.0 ± 0.7 | loss of formaldehyde |

* * *

From CCC(=O)C(=O)/C=C/N

| product | barrier (kcal/mol) | reaction energy (kcal/mol) | kind |
|---|---|---|---|
| CCC(=O)C(=O)CC=N | 61.1 ± 0.6 | 7.5 ± 0.6 | [1,3] hydrogen shift |
| C=C.N/C=C/C(=O)C=O | 76.2 ± 0.6 | 33.5 ± 0.6 | loss of ethylene |

* * *

From CB1OC2=CP2O1

| product | barrier (kcal/mol) | reaction energy (kcal/mol) | kind |
|---|---|---|---|
| C#CP=O.CB=O | 31.2 ± 0.5 | 18.2 ± 0.5 |  |

* * *

From CCC#CNC.N=CCOON

| product | barrier (kcal/mol) | reaction energy (kcal/mol) | kind |
|---|---|---|---|
| CCC(=C=NC)C(N)COON | 20.0 ± 0.9 | -36.3 ± 0.8 | addition |

* * *

From CS/C(CN)=C(/C)O

| product | barrier (kcal/mol) | reaction energy (kcal/mol) | kind |
|---|---|---|---|
| C.CC(=O)C(=S)CN | 61.9 ± 0.6 | 9.7 ± 0.6 | loss of methane |
| C=C(SC)C(C)(N)O | 74.4 ± 0.6 | 1.2 ± 0.6 | [1,3] shift of a group |
| CC(O)=C=CN.CS | 94.5 ± 0.6 | 36.9 ± 0.6 | loss of methanethiol |

* * *

From CC(O)(N=S)/C(Cl)=N/C#N

| product | barrier (kcal/mol) | reaction energy (kcal/mol) | kind |
|---|---|---|---|
| C[C@]1(O)N2SN=C=N[C@@]21Cl | 43.0 ± 2.1 | 29.1 ± 2.1 |  |